[1,3] shift of a group, calculated (electronic energies, gas phase; closed-shell steps only; machine-learned potential)

barrier, reaction energy in kJ/mol
C=C1NC=C(N)C(=O)C1(N)Br>>Nc1c[nH]c(CBr)c(N)c1=O  70 ± 3  -85 ± 3
N#CC1O[SiH2]1>>C1=CO[SiH2]N=1  176 ± 2  118 ± 9
COC=C=C1OC1Cl>>C/C(C=O)=C1\OC1Cl  260 ± 2  -164 ± 2
CCP(C)N/C=C(\C)N>>CCP(C)C(C)(N)C=N  265 ± 3  19 ± 3